Isomers by computed energy, kcal/mol (gas phase, electronic energies; best shapes found; from a machine-learned potential, ±0.6 kcal/mol)

Nc1ccc(C/C(O)=C/C(=O)Cl)cc1 < Nc1ccc(CC(=O)/C=C(\O)Cl)cc1 < NC1=C[C@H]2[C@@H](C(=O)Cl)C(=O)C[C@@H]2C=C1
0, 8, 24

---

CNC1(C)CCCO1 < CNCCCC(C)=O < CCCO/C(C)=N/C < CCCO/C(C)=N\C ≈ C/N=C(\C)CCCO < C=CCC(C)(O)NC < COCCCC(C)=N ≈ C=C(CCCO)NC
0, 1, 3, 7, 7, 10, 12, 12

---

CC(=O)CC(=O)/C=C(/C)O < CC(=O)/C=C(\O)CC(C)=O < CC(=O)[C@H]1C(=O)C[C@@]1(C)O
0, 1, 16

---

CS/C(=C\N)SC(C)=O < CC(=O)SC(C)(S)C=N < C=C(O)S/C(=C/N)SC
0, 5, 18

---

C[C@H](/N=C/[C@@]1(C)CN1)ON < C=[NH+][C-](C)/C=N/C(C)ON < C[C@H](N[C@@H]1N2C[C@]12C)ON
0, 9, 20

---

OSC1=NCC1 < ON1CCC1=S < ON1CC=C1S
0, 13, 32

---

CCCC(C=O)N(C)N < CCC/C(=C\O)N(C)N ≈ CCC[C@H]1[C@H](O)NN1C
0, 8, 8

---

O=CC/C(O)=C/C(=O)C1CC1 < O=CCC(=O)/C=C(\O)C1CC1 < CCC1O/C1=C\C(=O)CC=O
0, 2, 26

---

CC#C/C(O)=C/C(=O)CF < CC#CC(=O)/C=C(\O)CF < C=C=C=C(O)CC(=O)CF < C/C=C1/O/C1=C\C(=O)CF < CC#CC(O)=C=C(O)CF
0, 1, 24, 31, 38

---

CC(=O)CCC(=O)/C=C(\O)CF < CC(=O)CC/C(O)=C/C(=O)CF < CC1=CCC(=O)CC(O)(CF)O1 < C=C(O)CCC(=O)/C=C(\O)CF < C=C1CCC(O)(/C=C(\O)CF)O1 < CC(=O)CCC(O)=C=C(O)CF
0, 1, 11, 13, 18, 39